Computed reactant, transition state and product (gas phase, no zero-point energy; from a machine-learned potential, ±0.6 kcal/mol)

C=C(C)ONC(C)C → CC(C)=N.CC(C)=O (loss of acetone)

21
reactant, positions in Å
C 2.044 0.012 -2.089
C 1.370 -0.704 -1.189
C 0.858 -2.090 -1.401
O 1.228 -0.157 0.068
N -0.052 -0.488 0.642
C -0.880 0.724 0.631
C -0.256 1.891 1.379
C -2.228 0.333 1.211
H 2.381 1.011 -1.858
H 2.292 -0.419 -3.046
H 1.159 -2.438 -2.386
H -0.225 -2.128 -1.323
H 1.263 -2.762 -0.645
H 0.197 -0.689 1.608
H -1.000 0.987 -0.422
H 0.735 2.114 0.992
H -0.875 2.782 1.282
H -0.171 1.654 2.442
H -2.904 1.186 1.205
H -2.677 -0.477 0.641
H -2.118 0.005 2.247

21
transition state, 26.6 kcal/mol above the reactant
C 1.139 0.302 -1.585
C 1.282 -0.914 -0.942
C 0.728 -2.189 -1.510
O 1.732 -0.932 0.253
N 0.125 -0.557 1.406
C -0.491 0.545 0.815
C -0.110 1.912 1.365
C -1.995 0.326 0.668
H 1.621 1.174 -1.164
H 0.724 0.370 -2.581
H 0.406 -2.077 -2.543
H -0.120 -2.496 -0.895
H 1.479 -2.974 -1.446
H 0.879 -0.253 2.020
H -0.109 0.527 -0.284
H 0.974 2.030 1.367
H -0.542 2.711 0.761
H -0.474 2.028 2.386
H -2.427 1.077 0.005
H -2.191 -0.662 0.259
H -2.487 0.399 1.638

21
product, -44.0 kcal/mol relative to the reactant
C 0.703 0.549 -1.841
C 1.550 -0.439 -1.080
C 1.403 -1.885 -1.469
O 2.289 -0.084 -0.186
N -0.556 -1.021 1.148
C -0.947 0.180 1.322
C -0.093 1.290 1.867
C -2.356 0.544 0.961
H 0.826 1.544 -1.425
H 0.998 0.551 -2.891
H 1.426 -2.000 -2.552
H 0.429 -2.230 -1.117
H 2.185 -2.480 -1.006
H 0.420 -1.108 1.432
H -0.344 0.246 -1.797
H 0.937 0.968 2.000
H -0.106 2.143 1.188
H -0.494 1.635 2.821
H -2.362 1.302 0.175
H -2.896 -0.335 0.622
H -2.870 0.977 1.821

Changing bonds at start, saddle and product (Å; atoms numbered as listed): O4–N5 1.44, 2.01, 3.28; C6–H15 1.09, 1.16, 3.18; C1–H15 3.61, 1.82, 1.09